Lowest calculated barriers found (gas phase, electronic energies; products apart; ±0.02 eV)

CCO/C(=N\O)SC
→ C=C.CSC(=O)NO: energy change 0.23 eV; activation energy 2.04 eV  (loss of ethylene)
→ C=C.CS/C(O)=N/O: energy change 0.50 eV; activation energy 2.67 eV  (loss of ethylene)